Computed reactions, easiest found (gas phase, no zero-point energy; products apart; closed-shell steps only; from a machine-learned potential)

{"reactant": "CCC#CCCCF", "reactions_kcal_mol": [{"product": "C=C=CCC.C=CF", "barrier": 64.3, "reaction_energy": 27.6, "error": 0.6}, {"product": "C=CCC#CCC.F", "barrier": 64.4, "reaction_energy": 13.9, "error": 0.6, "type": "loss of hydrogen fluoride"}, {"product": "C=C=C(C)CCCF", "barrier": 84.5, "reaction_energy": 1.0, "error": 2.1, "type": "[1,3] shift of a group"}]}